Easiest computed reactions found for C1=C(C2CCC2)C1, by partner (gas phase, no zero-point energy; relative to separate molecules; closed-shell steps only; from a machine-learned potential)

| partner | products | barrier (kcal/mol) | reaction energy (kcal/mol) |
|---|---|---|---|
| formaldehyde oxide | C1CC([C@@]23COO[C@@H]2C3)C1 | -2.0 ± 0.5 | -87.9 ± 0.4 |
| formonitrile oxide | C1=NO[C@@]2(C3CCC3)C[C@@H]12 | 8.5 ± 0.7 | -71.6 ± 0.7 |
| hydrogen fluoride | FC1(C2CCC2)CC1 | 36.8 ± 0.6 | -37.4 ± 0.6 |
| hydrogen sulfide | SC1(C2CCC2)CC1 | 37.0 ± 2.1 | -45.8 ± 0.6 |
| hydrazine | NN[C@@H]1C[C@H]1C1CCC1 | 72.7 ± 0.8 | -44.8 ± 0.6 |
| ethanol | CC(O)C1(C2CCC2)CC1 | 74.3 ± 0.5 | -49.9 ± 0.4 |